Easiest reactions found, calculated (gas phase, no zero-point energy; products apart; closed-shell steps only; ±0.6 kcal/mol)

{
 "reactant": "CC1=CNCO1",
 "reactions_kcal_mol": [
  {
   "product": "C=[NH+]/C=C(/C)[O-]",
   "barrier": 23.6,
   "reaction_energy": 8.2,
   "type": "ring opening"
  },
  {
   "product": "CC1[C]NCO1",
   "barrier": 56.4,
   "reaction_energy": 27.2,
   "type": "[1,2] hydrogen shift"
  },
  {
   "product": "CC1(C=N)CO1",
   "barrier": 65.3,
   "reaction_energy": 14.7,
   "type": "[1,3] shift of a group"
  }
 ]
}


{
 "reactant": "C=CN(S)C(C)[SiH2]CO",
 "reactions_kcal_mol": [
  {
   "product": "C/C=N\\S.C=C[SiH2]CO",
   "barrier": 55.3,
   "reaction_energy": 12.8
  },
  {
   "product": "C=CN(S)[C@@H](C)[Si@@H](C)O",
   "barrier": 61.4,
   "reaction_energy": -51.7
  },
  {
   "product": "C=C[NH+](S)C(C)[SiH-]CO",
   "barrier": 65.8,
   "reaction_energy": 55.6,
   "type": "[1,3] hydrogen shift"
  },
  {
   "product": "CC1[SiH2]COCCN1S",
   "barrier": 66.7,
   "reaction_energy": -4.2
  }
 ]
}